Lowest calculated barriers found (gas phase, electronic energies; products apart; closed-shell steps only; machine-learned potential, ±0.7 kcal/mol)

Reactant: CC(Cl)(CP)CCCON
Product: C=C(CP)CCCON.Cl
Barrier: 49.1 kcal/mol
Reaction energy: 20.8 kcal/mol

Reactant: CC(Cl)(CP)CCCON
Product: C/C(=C\CCON)CP.Cl
Barrier: 49.6 kcal/mol
Reaction energy: 19.3 kcal/mol

Reactant: CC(Cl)(CP)CCCON
Product: C/C(=C\P)CCCON.Cl
Barrier: 49.9 kcal/mol
Reaction energy: 19.7 kcal/mol

---

Reactant: C=C[C@@H](CO)C[C@@H](Cl)C=C
Product: OCC1=CCCCC(Cl)C1
Barrier: 49.0 kcal/mol
Reaction energy: -21.1 kcal/mol